Computed reactions, easiest found (gas phase, electronic energies; reactants and products apart; closed-shell steps only; ±0.6 kcal/mol)

**CC1=C(Cl)N(C)CO1**

| product | barrier (kcal/mol) | reaction energy (kcal/mol) | kind |
|---|---|---|---|
| C=[N+](C)/C(Cl)=C(/C)[O-] | 22.2 | 14.1 | ring opening |
| CC1OC=[N+](C)[C-]1Cl | 63.2 | 29.0 | hydrogen shift |
| CC1=CN(C)C(Cl)O1 | 69.6 | -10.3 |  |
| C=C=C(Cl)N(C)CO | 88.0 | 24.1 |  |

* * *

**CCC(C)(CCl)C(N)=S**

| product | barrier (kcal/mol) | reaction energy (kcal/mol) | kind |
|---|---|---|---|
| CCC(C)(CCl)C(=N)S | 39.0 | 10.7 | [1,3] hydrogen shift |
| CCC(C)CCl.N=C=S | 90.9 | 16.8 |  |

* * *

**FC(F)=C=C=S.O=C=NN1CC1**

| product | barrier (kcal/mol) | reaction energy (kcal/mol) | kind |
|---|---|---|---|
| O=C1N(N2CC2)SC#CC1(F)F | 51.6 | 23.8 | [4+2] cycloaddition |

* * *

**CC1(C)CCOC(=O)P1Br**

| product | barrier (kcal/mol) | reaction energy (kcal/mol) | kind |
|---|---|---|---|
| CC1(C)CCOP1Br.[C-]#[O+] | 47.9 | -9.1 | loss of carbon monoxide |
| C=C(C)CCO/C(O)=P\Br | 60.8 | 36.0 |  |
| C=CC(C)(C)P(Br)C(=O)O | 61.3 | 5.3 |  |
| CC(C)(CC=O)P(Br)C=O | 70.4 | 18.0 |  |

* * *

**C=C1NC1SC**

| product | barrier (kcal/mol) | reaction energy (kcal/mol) | kind |
|---|---|---|---|
| C=C=NCSC | 57.1 | -12.3 |  |
| C=C1C=N1.CS | 57.5 | 31.1 | loss of methanethiol |

* * *

**CC1C=C1O.[C-]#[N+]C=S**

| product | barrier (kcal/mol) | reaction energy (kcal/mol) | kind |
|---|---|---|---|
| [C-]#[N+]C(S)C(=O)/C=C/C | 15.8 | -69.5 |  |
| C#N.C[C@H]1C(=O)[C@@H]1C=S | 29.0 | -44.9 |  |
| [CH]N(C=S)C1(O)C=C1C | 34.7 | 0.7 | addition |
| [CH]N(C=S)C1C(C)=C1O | 35.4 | 4.9 | addition |